Isomers by computed energy, kJ/mol (electronic energies, gas phase; best shapes found)

| isomer | energy |
|---|---|
| O=C1CCSC(Cl)=NS1 | 0 |
| ClC12CCSC1=NSO2 | 8 ± 9 |
| O=C(CC=S)/C(Cl)=N\S | 86 ± 9 |
| ClC12NSOC1=CCS2 | 91 ± 9 |
| O=C=CCS/C(Cl)=N\S | 100 ± 9 |
| O=C1CCSC1(Cl)N=S | 101 ± 9 |
| N#SOC1=C(Cl)SCC1 | 135 ± 9 |
| O=C(CC[S-])C(Cl)=[N+]=S | 193 ± 9 |

---

| isomer | energy |
|---|---|
| C=C/C=C(\C)PC | 0 |
| C=C(/C=C\C)PC | 12 ± 2 |
| C=CC/C(C)=P/C | 14 ± 2 |
| C/C=C\C1(C)CP1 | 15 ± 2 |
| CPC1(C)C=CC1 | 49 ± 2 |
| C[PH2]=C1C=CCC1 | 116 ± 2 |

---

| isomer | energy |
|---|---|
| [OH+]=C/N=C/F | 0 |
| OC[N+]#CF | 129 ± 2 |
| [OH+]=CN[C]F | 141 ± 2 |
| FC1=NC[OH+]1 | 199 ± 2 |

---

| isomer | energy |
|---|---|
| COC(C)C1=CCCS1 | 0 |
| C/C=C\C(=S)C(C)OC | 63 ± 3 |
| C=C/C=C(\S)C(C)OC | 67 ± 3 |
| C/C=C\C(S)=C(\C)OC | 73 ± 3 |